Calculated reactions, lowest barriers found (gas phase, no zero-point energy; reactants and products apart; closed-shell steps only)

Reactions of C=C(C=O)N=N.CN/C=C(\N)F
→ CN(/C=C(\N)F)C/C(=C\O)N=N: Ea = 13.0 ± 0.9 kcal/mol, energy change -14.6 ± 0.8 kcal/mol  (addition)
→ CC(C=O)(CN/C=C(\N)F)N=N: Ea = 38.7 ± 0.8 kcal/mol, energy change -20.7 ± 0.8 kcal/mol  (addition)


Reactions of O[C@]12CNSC[C@@]1(P)C2
→ C=C1CSNCC1(O)P: Ea = 59.3 ± 2.1 kcal/mol, energy change -6.7 ± 0.6 kcal/mol
→ O=C1CNSCC(P)C1: Ea = 63.7 ± 2.1 kcal/mol, energy change -19.5 ± 0.7 kcal/mol
→ CC1(P)CSNCC1=O: Ea = 65.9 ± 2.1 kcal/mol, energy change -18.5 ± 0.6 kcal/mol
→ NC[C@]1(O)C[C@]1(P)C=S: Ea = 67.1 ± 0.7 kcal/mol, energy change +5.5 ± 0.7 kcal/mol
→ CC1(O)CNSCC1=P: Ea = 67.6 ± 2.1 kcal/mol, energy change -13.8 ± 0.6 kcal/mol
→ O.PC12CSNC=C1C2: Ea = 81.5 ± 0.6 kcal/mol, energy change +26.4 ± 0.7 kcal/mol  (loss of water)
→ O.PC12C=C1CNSC2: Ea = 88.7 ± 0.7 kcal/mol, energy change +41.0 ± 0.7 kcal/mol  (loss of water)


Reactions of C/C(S)=N\[C@](O)(Cl)[C@](C)(O)Br
→ C/C(S)=N\C(=O)C(C)(O)Br.Cl: Ea = 15.9 ± 0.8 kcal/mol, energy change -0.4 ± 0.8 kcal/mol  (loss of hydrogen chloride)
→ CC(=S)N[C@](O)(Cl)[C@](C)(O)Br: Ea = 31.2 ± 0.8 kcal/mol, energy change -10.7 ± 0.8 kcal/mol  ([1,3] hydrogen shift)
→ C=C(S)/N=C(\O)C(C)(O)Br.Cl: Ea = 33.6 ± 0.8 kcal/mol, energy change +13.1 ± 0.8 kcal/mol  (loss of hydrogen chloride)
→ Br.CC(=O)C(O)(Cl)/N=C(\C)S: Ea = 41.1 ± 0.8 kcal/mol, energy change +9.1 ± 0.8 kcal/mol  (loss of hydrogen bromide)


Reactions of CN1CC(Cl)=C[C@]2(C[C@@H]2N)O1
→ C=NC/C(Cl)=C\C(=O)CCN: Ea = 29.0 ± 0.8 kcal/mol, energy change -40.4 ± 0.8 kcal/mol
→ CN1CC(Cl)C=C(CC=N)O1: Ea = 51.6 ± 0.8 kcal/mol, energy change -14.0 ± 0.8 kcal/mol
→ CN1C=C(Cl)C=C(CCN)O1: Ea = 60.8 ± 0.8 kcal/mol, energy change -7.4 ± 0.8 kcal/mol
→ CN/C=C(Cl)\C=C(/[O-])CC=[NH2+]: Ea = 65.4 ± 0.8 kcal/mol, energy change -21.9 ± 0.9 kcal/mol


Reactions of C[C@H](O)N1C[C@H]1C
→ CC1CN1.CC=O: Ea = 43.5 ± 0.5 kcal/mol, energy change +15.6 ± 0.5 kcal/mol  (loss of acetaldehyde)
→ CC/C=N/C(C)O: Ea = 65.1 ± 2.1 kcal/mol, energy change -15.2 ± 0.5 kcal/mol
→ C.CC1CN1C=O: Ea = 89.9 ± 0.5 kcal/mol, energy change +5.4 ± 0.5 kcal/mol  (loss of methane)


Reactions of CON1CC(=O)C1C
→ C/C=N/OC.C=C=O: Ea = 38.9 ± 2.1 kcal/mol, energy change +7.9 ± 0.6 kcal/mol  (retro-[2+2] cycloaddition)
→ C=NOC.CC=C=O: Ea = 39.0 ± 0.6 kcal/mol, energy change +13.7 ± 0.6 kcal/mol  (retro-[2+2] cycloaddition)
→ C=NC(C)C(=O)OC: Ea = 59.0 ± 2.1 kcal/mol, energy change -52.4 ± 0.6 kcal/mol


Reactions of N#CC#CCCN=N
→ C=C=C(C#N)NN=C: Ea = 43.6 ± 0.6 kcal/mol, energy change +5.8 ± 0.6 kcal/mol  ([3,3] sigmatropic shift)
→ N#CC1=C=CCNN1: Ea = 55.9 ± 0.6 kcal/mol, energy change +13.7 ± 0.6 kcal/mol


Reactions of CB(N)NS.CCC(O)C=O
→ CC[C@H](O)[C@H](O)N(S)B(C)N: Ea = 43.0 ± 0.8 kcal/mol, energy change -11.1 ± 0.8 kcal/mol  (addition)
→ CC[C@H](O)[C@H](O)NB(C)NS: Ea = 44.0 ± 0.8 kcal/mol, energy change -13.6 ± 0.8 kcal/mol  (addition)


Reactions of CN(S)C(F)CCO
→ C=CC(F)N(C)S.O: Ea = 69.4 ± 0.6 kcal/mol, energy change +15.1 ± 0.6 kcal/mol  (loss of water)
→ CNS.OC/C=C\F: Ea = 83.2 ± 0.6 kcal/mol, energy change +29.8 ± 0.6 kcal/mol
→ C=O.CC(F)N(C)S: Ea = 96.0 ± 0.6 kcal/mol, energy change +18.6 ± 0.6 kcal/mol  (loss of formaldehyde)


Reactions of O=C1SC(O)=C(O)P(O)S1
→ O/P=C(\O)C(O)=S.O=C=S: Ea = 17.0 ± 0.7 kcal/mol, energy change +1.7 ± 0.7 kcal/mol  (retro-[4+2] cycloaddition)
→ O=C1S[C@]2(O)SP(O)[C@]12O: Ea = 45.3 ± 0.7 kcal/mol, energy change +3.6 ± 0.7 kcal/mol
→ O=C1P(O)S[C@]2(O)S[C@]12O: Ea = 52.7 ± 0.7 kcal/mol, energy change +8.5 ± 0.7 kcal/mol


Reactions of C/C=C(\C)COC(C)=O
→ C=C(C)C(C)OC(C)=O: Ea = 42.2 ± 0.4 kcal/mol, energy change -1.7 ± 0.4 kcal/mol  ([3,3] sigmatropic shift)


Reactions of C=C1CSCN1CCl
→ ClC12CCN1CSC2: Ea = 65.5 ± 0.6 kcal/mol, energy change +2.6 ± 0.6 kcal/mol
→ C=C(C=S)N(C)CCl: Ea = 74.3 ± 2.1 kcal/mol, energy change +16.0 ± 0.6 kcal/mol